Calculated reactions, lowest barriers found (electronic energies, gas phase; from a machine-learned potential)

CCC1(C)C=C2NC=C1O2

| product | barrier (kcal/mol) | reaction energy (kcal/mol) |
|---|---|---|
| CC[C@@]1(C)C2=CNC(=O)[C@H]21 | 15.4 ± 0.7 | -97.6 ± 0.7 |
| CC[C@@]1(C)C=C2N[C@H]2C1=O | 19.4 ± 0.9 | -63.2 ± 0.8 |
| CC[C@@]1(C)C[C@]23N=C[C@]12O3 | 42.7 ± 2.1 | -33.6 ± 0.7 |
| CCC1(C)C=C2[N-]C=C1[OH+]2 | 54.6 ± 0.7 | 22.6 ± 0.7 |